Calculated reaction path (gas phase, no zero-point energy; ±0.4 kcal/mol)

CN(Br)CN → CN(N)CBr

Reactant (Å):
C 0.1 1.3 -0.5
N 0.3 0.4 0.7
Br 2.1 0.7 1.3
C 0.2 -1.0 0.3
N -1.2 -1.3 -0.0
H -0.9 1.2 -0.8
H 0.8 1.1 -1.3
H 0.3 2.4 -0.1
H 0.8 -1.2 -0.6
H 0.5 -1.6 1.2
H -1.8 -1.0 0.7
H -1.5 -0.9 -0.9

Transition state (Å), 49.6 kcal/mol above it:
C -0.1 1.3 -0.5
N -0.2 0.3 0.6
Br 2.4 0.8 1.4
C 0.4 -1.0 0.3
N -1.1 -1.0 -0.0
H -1.1 1.7 -0.7
H 0.3 0.8 -1.4
H 0.6 2.0 -0.2
H 1.0 -1.1 -0.5
H 0.6 -1.5 1.2
H -1.7 -1.3 0.7
H -1.4 -1.0 -1.0

Product (Å), at 3.5 kcal/mol:
C -0.2 1.1 -0.5
N -0.3 0.0 0.4
Br 2.3 0.4 1.5
C 1.0 -0.7 0.5
N -1.3 -1.0 0.1
H -1.2 1.6 -0.5
H 0.0 0.8 -1.5
H 0.5 1.8 -0.2
H 1.4 -0.9 -0.4
H 0.8 -1.6 1.1
H -2.1 -0.6 0.4
H -1.3 -1.0 -0.9

Bond lengths, start to saddle to product (Å; atoms in order): N2–Br3 1.90, 2.78, 2.80; C4–N5 1.43, 1.48, 2.29; N2–N5 2.42, 1.69, 1.43; Br3–C4 2.72, 2.87, 1.95